Lowest calculated barriers found (electronic energies, gas phase; from a machine-learned potential)

Reactions of O=C(C[SiH3])C(=O)Cc1ccco1
  O=C1C[SiH2]OC1Cc1ccco1   reaction energy -35.1 ± 0.8 kcal/mol, barrier 48.0 ± 0.8 kcal/mol
  OC1(C[SiH3])O/C1=C/c1ccco1   reaction energy 32.2 ± 0.8 kcal/mol, barrier 52.5 ± 0.9 kcal/mol
  O=C(C[SiH2-])C(=[OH+])Cc1ccco1   reaction energy 54.1 ± 2.2 kcal/mol, barrier 60.5 ± 2.2 kcal/mol  ([1,5] hydrogen shift)